Loss of carbon dioxide: 6 computed examples (gas phase, no zero-point energy; products apart; closed-shell steps only; ±0.03 eV)

(reaction energy; eV)
CP(C)[SiH2]CCC(=O)O | CC[SiH2]P(C)C.O=C=O | -0.20
O=C(O)C[SiH2]CF | C[SiH2]CF.O=C=O | -0.23
CS(=O)(=O)[SiH2]CCC(=O)O | CC[SiH2]S(C)(=O)=O.O=C=O | -0.04
C[Si](C)(C)[SiH2]CC(=O)O | C[SiH2][Si](C)(C)C.O=C=O | -0.14
O=C1CNN2CC2O1 | C=C[N-][NH+]=C.O=C=O | -0.32
CO[SiH2]CCC(=O)O | CC[SiH2]OC.O=C=O | -0.15